Easiest computed reactions found for C=CC#N, by partner (gas phase, no zero-point energy; relative to separate molecules; ±0.5 kcal/mol)

barrier and reaction energy in kcal/mol
hydrazoic acid → N#CC1CNN=N1   19.3   -19.6
water → N#CCCO   51.6   -12.9
phosphine → N#CCCP   44.3   -25.6
hydroxyborane → N#CCCBO   19.5   -35.5
furan → C=CC1=N[C@H]2C=C[C@@H]1O2   35.2   12.5
nitrone → CN1CC(C#N)CO1   8.9   -29.8